Loss of hydrogen, calculated barrier and reaction energy (gas phase, electronic energies; products apart; closed-shell steps only; machine-learned potential, ±2 kJ/mol)

(barrier, reaction energy; kJ/mol)
OC1=C(F)COCC1 → OC1=CCOC=C1F.[H][H]: 314, +158
CN(C=O)CO → CN(C=O)C=O.[H][H]: 373, +71
CP/C(C)=C(\C)S → C=C(PC)C(C)=S.[H][H]: 241, +138
CC1N=NCC=C1F → Cc1nnccc1F.[H][H]: 179, +2
C/C(O)=C(/N)OP → CC(=O)C(=N)OP.[H][H]: 302, +58
BOC(C#N)CC → N#CC1CCBO1.[H][H]: 193, +39